Calculated barriers (gas phase, electronic energies; relative to separate molecules; closed-shell steps only)

Reactions of O=C1CNO1.O[C@@H]1C[C@]1(F)Br
- O=C(CNO)O[C@@H]1C[C@]1(F)Br: activation energy 34 ± 1 kcal/mol
- O[C@@]1(O[C@@H]2C[C@]2(F)Br)CNO1: activation energy 41 ± 1 kcal/mol

Reactions of CC(C)[Si](C)(C)C
- C.C=[Si](C)C(C)C: activation energy 93 ± 1 kcal/mol
- C=[Si](C)C.CCC: activation energy 94 ± 1 kcal/mol
- C=CC.C[SiH](C)C: activation energy 95 ± 1 kcal/mol
- C.CC(C)=[Si](C)C: activation energy 96 ± 1 kcal/mol
- C.CC1C[Si]1(C)C: activation energy 99 ± 1 kcal/mol

Reactions of C#CCC(=O)NN
- C=C=C.NN=C=O: activation energy 64 ± 1 kcal/mol
- C#C/C=C(/[O-])[NH2+]N: activation energy 73 ± 1 kcal/mol
- C#CC.NN=C=O: activation energy 89 ± 1 kcal/mol

Reactions of C=NC1=CON1.COC(C)C#N
- C=NC1=NO[C@@H]1/N=C/[C@@H](C)OC: activation energy 38 ± 1 kcal/mol
- C=N[C@@H]1NO[C@H]1N=C=C(C)OC: activation energy 45 ± 1 kcal/mol

Reactions of C=C1NC1(O)Br.F/C(Cl)=C1\CN1
- C=C1NC1=O.F/C(Cl)=C1\C[NH2+]1.[Br-]: activation energy 12 ± 1 kcal/mol
- O[C@@]1(Br)N[C@@H]1C[C@](F)(Cl)C1=NC1: activation energy 25 ± 1 kcal/mol
- C[C@@]1([C@](F)(Cl)C2=NC2)N[C@@]1(O)Br: activation energy 25 ± 1 kcal/mol

Reactions of COC(N)/C(C)=C\C1=CC1
- C/C(=C\N)CC1=CC1.C=O: activation energy 47 ± 1 kcal/mol
- COC1C/C1=C/C(C)=C/N: activation energy 49 ± 1 kcal/mol
- C/C(C=N)=C/C1=CC1.CO: activation energy 52 ± 1 kcal/mol
- C/C=C/C1=CC1.COC=N: activation energy 85 ± 1 kcal/mol
- CO[C@@H](N)[C@H](C)C=C1C=C1: activation energy 98 ± 1 kcal/mol

Reactions of CC[C@@]1(NOCO)CC[C@H]1C
- C=O.CC[C@@]1(NO)CC[C@H]1C: activation energy 54 ± 1 kcal/mol

Reactions of C=CCCNN.CSN(C)S
- CN(S)SCCCCCNN: activation energy 92 ± 1 kcal/mol

Reactions of CC=C=C(C)OP
- C/C=C(\P)C(C)=O: activation energy 32 ± 1 kcal/mol
- CC#CCC.O=P: activation energy 35 ± 1 kcal/mol
- CCC1=[PH]2OC12C: activation energy 47 ± 2 kcal/mol

Reactions of C=NN(C#CO)C=C=O
- C#N.O=C=CN=C=CO: activation energy 27 ± 1 kcal/mol
- C#N.O=C/C=N\C#CO: activation energy 35 ± 1 kcal/mol
- C#N.O=C/C=N/C#CO: activation energy 36 ± 1 kcal/mol

Reactions of CB(N)C1C=CO1
- CB(N)/C=C/C=O: activation energy 25 ± 1 kcal/mol
- CB(N)/C=C\C=O: activation energy 29 ± 1 kcal/mol
- C1=COC1.CB=N: activation energy 65 ± 1 kcal/mol
- NB1C[C@@H]2CO[C@H]12: activation energy 71 ± 1 kcal/mol
- C#C.CB(N)C=O: activation energy 79 ± 1 kcal/mol

Reactions of C=CS/C(C)=C(/C)C(C)C
- CC(C)=C(C)[C@@]1(C)S[C@H]1C: activation energy 46 ± 1 kcal/mol
- C=C([C-](C)/[S+]=C\C)C(C)C: activation energy 55 ± 1 kcal/mol
- C=C=C(C)C(C)C.CC=S: activation energy 60 ± 1 kcal/mol
- C=C.C=C(C(C)=S)C(C)C: activation energy 79 ± 1 kcal/mol